Computed activation energies (electronic energies, gas phase; from a machine-learned potential, ±0.6 kcal/mol)

CC=[C:1]=C(O)[CH2:2][N:3]=[NH:4] → C/C=[CH:1]\C(O)=[CH2:2].[N:3]#[N:4] (loss of nitrogen): broken C2–N3, N4–H5; formed C1–H5; barrier 10.0 kcal/mol

CC=[C:1]=C(CN=N)[OH:2] → C/C=[CH:1]\C(CN=N)=[O:2] ([1,3] hydrogen shift): broken O2–H3; formed C1–H3; barrier 48.7 kcal/mol